Calculated reactions, lowest barriers found (gas phase, electronic energies; relative to separate molecules; products apart, ions in contact; closed-shell steps only)

NCOC(=[NH2+])C1=CC1
- N=C(OC[NH3+])C1=CC1: Ea = 44.8 ± 0.6 kcal/mol, ΔE 15.4 ± 0.6 kcal/mol
- C=[NH2+].N=C(O)C1=CC1: Ea = 53.2 ± 0.6 kcal/mol, ΔE 26.5 ± 0.6 kcal/mol
CC1(C)OC(=S)C1O
- CC(C)=CO.O=C=S: Ea = 30.4 ± 0.6 kcal/mol, ΔE -14.9 ± 0.6 kcal/mol
- CC(C)=[O+]/C([S-])=C/O: Ea = 42.6 ± 0.6 kcal/mol, ΔE 36.5 ± 0.6 kcal/mol
- C=C(C)O/C(S)=C/O: Ea = 51.8 ± 0.6 kcal/mol, ΔE 15.6 ± 0.6 kcal/mol
- CC(C)(C=O)O[C]S: Ea = 85.7 ± 0.6 kcal/mol, ΔE 38.0 ± 0.6 kcal/mol
CSC1(C)NP1.ClC1=CCCO1
- CS[C@]1(C)PN1[C@H]1CCO[C@@H]1Cl: Ea = 62.4 ± 0.8 kcal/mol, ΔE -22.7 ± 0.8 kcal/mol
N=N[C@]1([C@H](N)F)NO1
- N=N/C(=[NH+]/[O-])C(N)F: Ea = 42.1 ± 2.1 kcal/mol, ΔE -7.8 ± 0.6 kcal/mol
- N=NC(=O)NC(N)F: Ea = 46.5 ± 2.3 kcal/mol, ΔE -66.5 ± 0.6 kcal/mol
- F.N=CC1(N=N)NO1: Ea = 48.0 ± 0.6 kcal/mol, ΔE 16.8 ± 0.6 kcal/mol
- N/N=C1\NO1.N=CF: Ea = 53.9 ± 0.6 kcal/mol, ΔE 23.8 ± 0.6 kcal/mol
- N=N/C(NO)=C(\N)F: Ea = 75.4 ± 0.6 kcal/mol, ΔE -8.2 ± 0.6 kcal/mol
BOC(O)(S)C1=C(N)C1
- BOC(=O)C1=C(N)C1.S: Ea = 30.6 ± 0.6 kcal/mol, ΔE -4.9 ± 0.6 kcal/mol
- BO.NC1=C(C(=O)S)C1: Ea = 31.8 ± 0.6 kcal/mol, ΔE -6.7 ± 0.6 kcal/mol
- BO.NC1=C(C(O)=S)C1: Ea = 34.0 ± 0.6 kcal/mol, ΔE -6.9 ± 0.6 kcal/mol
- BO.N=C1C/C1=C(/O)S: Ea = 34.2 ± 0.7 kcal/mol, ΔE 8.2 ± 0.6 kcal/mol
- BOC(=S)C1=C(N)C1.O: Ea = 39.2 ± 0.6 kcal/mol, ΔE 2.0 ± 0.6 kcal/mol
C/C=C(CC)/N=N/CCO
- C=NN/C(=C/C)CC.C=O: Ea = 35.4 ± 0.7 kcal/mol, ΔE 23.1 ± 0.7 kcal/mol
- C/C=C(\CC)N/N=C\CO: Ea = 67.9 ± 0.7 kcal/mol, ΔE 1.0 ± 0.7 kcal/mol
NC1(N)CNC(=O)C1=S
- NC1(N)CN=C(O)C1=S: Ea = 51.4 ± 0.6 kcal/mol, ΔE 8.2 ± 0.6 kcal/mol
- N.N=C1CNC(=O)C1=S: Ea = 56.6 ± 0.6 kcal/mol, ΔE 12.9 ± 0.7 kcal/mol
- N=CC(N)(N)C(S)=C=O: Ea = 75.9 ± 2.1 kcal/mol, ΔE 29.8 ± 0.7 kcal/mol
- NCC1(N)NC(=O)C1=S: Ea = 78.0 ± 2.1 kcal/mol, ΔE 18.8 ± 0.6 kcal/mol
- N[C@]12CN[C@](O)(N1)C2=S: Ea = 83.9 ± 0.6 kcal/mol, ΔE 39.8 ± 0.6 kcal/mol
- N=CC(N)(N)C(=S)C=O: Ea = 93.7 ± 2.1 kcal/mol, ΔE 31.8 ± 0.6 kcal/mol
CC1(C)CCN(N)C1
- CC1(C)CC=NC1.N: Ea = 64.8 ± 2.1 kcal/mol, ΔE -14.2 ± 0.6 kcal/mol
- CC1(C)[CH-]C[NH+](N)C1: Ea = 76.8 ± 0.6 kcal/mol, ΔE 71.8 ± 0.6 kcal/mol
- C=C(C)CCN(C)N: Ea = 109.3 ± 0.6 kcal/mol, ΔE 18.1 ± 0.6 kcal/mol
CC1CNN1.N=CCOCS
- C[C@H]1CNN1[C@H](N)COCS: Ea = 44.6 ± 0.8 kcal/mol, ΔE -21.3 ± 0.8 kcal/mol
NCC(=O)O[C@]1(N)C[C@@H]1Br
- NC1=CC1Br.NCC(=O)O: Ea = 51.5 ± 0.7 kcal/mol, ΔE 29.7 ± 0.7 kcal/mol
- NC=C=O.N[C@@]1(O)C[C@@H]1Br: Ea = 77.7 ± 0.7 kcal/mol, ΔE 43.2 ± 0.7 kcal/mol
- N=C(CCBr)OC(=O)CN: Ea = 86.5 ± 0.7 kcal/mol, ΔE -15.7 ± 0.7 kcal/mol
C=C(Cl)SC(N)CS
- CC(=S)Cl.N=CCS: Ea = 31.8 ± 0.6 kcal/mol, ΔE 14.1 ± 0.6 kcal/mol
- CC(=S)Cl.N/C=C/S: Ea = 38.3 ± 0.6 kcal/mol, ΔE 15.1 ± 0.6 kcal/mol
- C=C(N)Cl.S=CCS: Ea = 54.9 ± 0.6 kcal/mol, ΔE 20.3 ± 0.6 kcal/mol
C/C=C(\S)C(=O)C(=S)SCC
- C/C=C1\SC(S)(SCC)C1=O: Ea = 32.6 ± 0.8 kcal/mol, ΔE 1.9 ± 0.8 kcal/mol
- CCSC(=S)[C@]1(O)C(=S)[C@H]1C: Ea = 34.2 ± 0.8 kcal/mol, ΔE 24.9 ± 0.8 kcal/mol
- C/C=C(\S)C(=O)C(=S)S.C=C: Ea = 49.3 ± 0.8 kcal/mol, ΔE 26.7 ± 0.8 kcal/mol